Isomers, calculated energies in kcal/mol (electronic energies, gas phase; best shapes found; from a machine-learned potential, ±0.6 kcal/mol)

isomer,energy
CC1=CC(OC=O)NC1,0.0
CC(CN)=C(C=O)C=O,18.0
CC(=C=COC=O)CN,32.7